Reactions found by calculation (gas phase, electronic energies; relative to separate molecules; products apart, ions in contact; machine-learned potential)

CC([NH:1]c1cnc[nH]1)=[O:2]>>C/C(=[N:1]\c1cnc[nH]1)[OH:2]
broken N1–H3; formed O2–H3
reaction energy 11.2 ± 0.6 kcal/mol, barrier 46.8 ± 0.6 kcal/mol

CC(=O)Nc1cn[cH:2][nH:1]1>>CC(=O)NC1=[N:1][CH2:2]N=C1
broken N1–H3; formed C2–H3
reaction energy 11.0 ± 0.6 kcal/mol, barrier 54.3 ± 0.6 kcal/mol

CC([NH:3][c:1]1cnc[nH:2]1)=[O:4]>>C/C(=[N:3]/[CH:1]1C=NC=[N:2]1)[OH:4]
broken N2–H5, N3–H6; formed C1–H6, O4–H5
reaction energy 29.2 ± 0.6 kcal/mol, barrier 72.4 ± 0.6 kcal/mol

CC(=O)[NH:3][c:2]1[nH]cn[cH:1]1>>CC(=O)[N:3]1[C@@H:1]2N=CN[C@@H:2]21
broken N3–H4; formed C1–N3, C2–H4
reaction energy 38.1 ± 0.6 kcal/mol, barrier 76.7 ± 0.6 kcal/mol

O=[C:2]([NH:1]c1cnc[nH]1)[CH3:3]>>O=[C:2]=[CH2:3].c1ncc([NH2:1])[nH]1
broken N1–C2, C3–H4; formed N1–H4
reaction energy 42.5 ± 0.6 kcal/mol, barrier 79.2 ± 0.6 kcal/mol

O=[C:2]([NH:1]c1cnc[nH]1)[CH3:3]>>O=[C:2]=[N:1]c1cnc[nH]1.[CH4:3]
broken N1–H4, C2–C3; formed C3–H4
reaction energy 18.6 ± 0.6 kcal/mol, barrier 86.8 ± 0.7 kcal/mol

C1PC(=[O:1])C1=[S:2].C[Si](C)(C)[CH2:3]O>>C[Si](C)(C)[CH:3](O)[S:2]C1=C([OH:1])PC1
broken C3–H4; formed O1–H4, S2–C3
reaction energy -23.4 ± 0.8 kcal/mol, barrier 40.9 ± 2.2 kcal/mol

C[Si](C)(C)C[OH:3].O=[C:1]1PC[C:2]1=S>>C[Si](C)(C)C[O:3][C:1](=O)PC[CH:2]=S
broken C1–C2, O3–H4; formed C1–O3, C2–H4
reaction energy -34.7 ± 0.8 kcal/mol, barrier 50.3 ± 0.9 kcal/mol

C[Si](C)(C)C[OH:3].O=C1P[CH2:1][C:2]1=S>>C[Si](C)(C)C[O:3][C:2](=S)C(=O)P[CH3:1]
broken C1–C2, O3–H4; formed C1–H4, C2–O3
reaction energy -27.8 ± 0.8 kcal/mol, barrier 59.2 ± 0.8 kcal/mol

C[Si](C)(C)C[OH:3].O=[C:1]1PC[C:2]1=S>>C[Si](C)(C)C[O:3][C:2](=S)CP[CH:1]=O
broken C1–C2, O3–H4; formed C1–H4, C2–O3
reaction energy -26.1 ± 0.8 kcal/mol, barrier 59.5 ± 0.9 kcal/mol

C[Si](C)(CO)[CH3:3].O=[C:1]1PC[C:2]1=S>>C[Si](C)(CO)[CH2:3][C:2](=S)CP[CH:1]=O
broken C1–C2, C3–H4; formed C1–H4, C2–C3
reaction energy -20.6 ± 0.8 kcal/mol, barrier 69.1 ± 0.8 kcal/mol

C[Si](C)(CO)[CH3:3].O=[C:1]1PC[C:2]1=S>>C[Si](C)(CO)[CH2:3][C:1](=O)PC[CH:2]=S
broken C1–C2, C3–H4; formed C1–C3, C2–H4
reaction energy -23.4 ± 0.8 kcal/mol, barrier 71.0 ± 0.8 kcal/mol

N[C@H]1[C@](O)([SiH3])C(=O)C[C@:1]1(N)[Br:2]>>N[C@H]1[C@](O)([SiH3])C(=O)C[C:1]1=[NH2+].[Br-:2]
broken C1–Br2
reaction energy 7.6 ± 0.8 kcal/mol, barrier 18.4 ± 0.8 kcal/mol

N[C@H]1[C@](O)([SiH3])C(=O)[CH2:3][C@:1]1(N)[Br:2]>>N[C@H]1[C@](O)([SiH3])C(=O)[CH:3]=[C:1]1N.[BrH:2]
broken C1–Br2, C3–H4; formed Br2–H4
reaction energy 8.7 ± 0.8 kcal/mol, barrier 25.6 ± 0.8 kcal/mol

N[C@]1(Br)CC(=[O:3])[C@@:4](O)([SiH3])[C@@H:2]1[NH2:1]>>NC(Br)(C/C([OH:3])=[C:4](/O)[SiH3])[CH:2]=[NH:1]
broken N1–H5, C2–C4; formed O3–H5
reaction energy 15.2 ± 0.8 kcal/mol, barrier 44.5 ± 0.8 kcal/mol

N[C@H]1[C@](O)([SiH3])C(=[O:5])[CH2:4][C@:1]1([NH2:2])[Br:3]>>N[C@H]1[C@](O)([SiH3])C([OH:5])=[CH:4][C:1]1=[NH:2].[BrH:3]
broken C1–Br3, N2–H6, C4–H7; formed Br3–H7, O5–H6
reaction energy 22.0 ± 0.8 kcal/mol, barrier 72.7 ± 0.8 kcal/mol

N[C@H]1[C@](O)([SiH3])C(=[O:4])[CH2:3][C@@:1]1(Br)[NH2:2]>>N[C@@H]([C@](O)([SiH3])C(=[CH2:3])[OH:4])[C:1](Br)=[NH:2]
broken C1–C3, N2–H5; formed O4–H5
reaction energy 27.3 ± 0.8 kcal/mol, barrier 72.8 ± 0.8 kcal/mol

N[C@H]1[C@](O)([SiH3])C(=[O:2])[CH2:1][C@]1(N)Br>>N[C@H]1[C@](O)([SiH3])C([OH:2])=[CH:1][C@]1(N)Br
broken C1–H3; formed O2–H3
reaction energy 12.9 ± 0.8 kcal/mol, barrier 84.3 ± 0.8 kcal/mol

c1cc(C[O+]=[CH2:1])[cH:2]cn1>>C1=[N+]=C[CH:2]2C(=C1)CO[CH2:1]2
formed C1–C2
reaction energy 5.4 ± 0.6 kcal/mol, barrier 15.3 ± 0.6 kcal/mol

c1cc([CH2:1][O+]=[CH2:2])ccn1>>c1cc(/[CH:1]=[O+]/[CH3:2])ccn1
broken C1–H3; formed C2–H3
reaction energy -15.8 ± 0.6 kcal/mol, barrier 44.2 ± 0.6 kcal/mol

c1nc[cH:5]c([CH2:1][O+:2]=[CH2:3])[cH:4]1>>C1=[N+]=C[CH2:5]C(=[CH2:1])[CH:4]1[CH:3]=[O:2]
broken C1–O2, C3–H6; formed C3–C4, C5–H6
reaction energy 12.8 ± 0.6 kcal/mol, barrier 47.3 ± 0.7 kcal/mol